Calculated reactions, lowest barriers found (gas phase, no zero-point energy; products apart; closed-shell steps only)

**COC(=O)CCC(N)=O**
* COC(=O)CCC(=N)O, barrier 199 ± 3 kJ/mol   reaction energy 55 ± 3 kJ/mol  ([1,3] hydrogen shift)
* COC1(O)CCC(=O)N1, barrier 231 ± 3 kJ/mol   reaction energy 43 ± 3 kJ/mol
* COC1(O)CC=C(N)O1, barrier 232 ± 3 kJ/mol   reaction energy 145 ± 3 kJ/mol
* COC1(O)CCC(=N)O1, barrier 235 ± 3 kJ/mol   reaction energy 99 ± 3 kJ/mol
* COC(=O)C/C=C(\N)O, barrier 266 ± 3 kJ/mol   reaction energy 94 ± 3 kJ/mol  ([1,3] hydrogen shift)
* COC(=O)CC=C=O.N, barrier 324 ± 3 kJ/mol   reaction energy 168 ± 3 kJ/mol  (loss of ammonia)
* CO/C(O)=C/CC(N)=O, barrier 334 ± 3 kJ/mol   reaction energy 98 ± 3 kJ/mol  ([1,3] hydrogen shift)
* C=O.NC(=O)CCC=O, barrier 340 ± 3 kJ/mol   reaction energy 149 ± 3 kJ/mol  (loss of formaldehyde)
* CCC(=O)OC.N=C=O, barrier 367 ± 3 kJ/mol   reaction energy 72 ± 3 kJ/mol  (loss of isocyanic acid)
* C=O.NC(=O)CC[C]O, barrier 451 ± 3 kJ/mol   reaction energy 367 ± 3 kJ/mol  (loss of formaldehyde)

**CP(C)(=O)CCS(C)(=O)=O**
* CP(C)(=O)CC=S(C)(=O)O, barrier 193 ± 3 kJ/mol   reaction energy 149 ± 3 kJ/mol
* CP1(C)(O)CCS(=O)(=O)C1, barrier 212 ± 3 kJ/mol   reaction energy 150 ± 3 kJ/mol
* CP(C)(O)=CCS(C)(=O)=O, barrier 233 ± 3 kJ/mol   reaction energy 111 ± 3 kJ/mol  ([1,3] hydrogen shift)
* C=P(C)(O)CCS(C)(=O)=O, barrier 244 ± 3 kJ/mol   reaction energy 156 ± 3 kJ/mol  ([1,3] hydrogen shift)
* C=S(=O)(O)CCP(C)(C)=O, barrier 268 ± 3 kJ/mol   reaction energy 182 ± 3 kJ/mol  ([1,3] hydrogen shift)
* C.C/[P+]([O-])=C\CS(C)(=O)=O, barrier 387 ± 3 kJ/mol   reaction energy 176 ± 3 kJ/mol  (loss of methane)

**Cc1ccc(CCC=O)cc1**
* C=COC1C=C(C)C=CC1=C, barrier 276 ± 2 kJ/mol   reaction energy 200 ± 2 kJ/mol  ([3,3] sigmatropic shift)
* Cc1ccc(C/C=C/O)cc1, barrier 295 ± 2 kJ/mol   reaction energy 36 ± 2 kJ/mol  ([1,3] hydrogen shift)
* CC1=C[C@@H]2C(=CC[C@@H]2O)C=C1, barrier 303 ± 2 kJ/mol   reaction energy 89 ± 2 kJ/mol
* CC1=CCC2(C=C1)CC=CO2, barrier 315 ± 9 kJ/mol   reaction energy 128 ± 2 kJ/mol
* CC1=C[C@@H]2O[C@H]3CCC2=C[C@@H]13, barrier 351 ± 2 kJ/mol   reaction energy 318 ± 2 kJ/mol
* CC1=CCC2=CC1C(=O)CC2, barrier 377 ± 2 kJ/mol   reaction energy 241 ± 2 kJ/mol

**CSCCC(C)C**
* C=CC(C)C.CS, barrier 292 ± 2 kJ/mol   reaction energy 96 ± 2 kJ/mol  (loss of methanethiol)
* C=S.CCC(C)C, barrier 326 ± 9 kJ/mol   reaction energy 107 ± 2 kJ/mol
* C=C(C)C.CSC, barrier 361 ± 9 kJ/mol   reaction energy 89 ± 2 kJ/mol
* C.CC(C)/C=C/S, barrier 367 ± 9 kJ/mol   reaction energy 74 ± 2 kJ/mol  (loss of methane)